Computed reactions and their energies (electronic energies, gas phase; products apart; closed-shell steps only; from a machine-learned potential, ±0.7 kcal/mol)

Reactions of C[C@H]1CC(=O)S[C@@H](CBr)C1
- Br.C=C1CC(C)CC(=O)S1: ΔE +18.2 kcal/mol
- CC(C/C=C/Br)CC(O)=S: ΔE +22.1 kcal/mol
- CC(C/C=C\Br)CC(O)=S: ΔE +21.6 kcal/mol
- CC(/C=C/CBr)CC(O)=S: ΔE +20.7 kcal/mol
- CC(CC=O)CC(=S)CBr: ΔE +27.5 kcal/mol
- CC(/C=C/CBr)CC(=O)S: ΔE +18.3 kcal/mol
- C=CCC(CBr)SC(=C)O: ΔE +39.4 kcal/mol
- C[C@H]1CC(=S)O[C@@H](CBr)C1: ΔE +14.5 kcal/mol